Lowest calculated barriers found (electronic energies, gas phase; relative to separate molecules; products apart, ions in contact; closed-shell steps only; ±0.6 kcal/mol)

Reactions of C[C@H]1C[C@H]1OCO
→ C=O.C[C@H]1C[C@H]1O: reaction energy 18 kcal/mol, barrier 48 kcal/mol
→ C/C=C(/C)OCO: reaction energy -10 kcal/mol, barrier 71 kcal/mol
→ C=C(C)COCO: reaction energy -8 kcal/mol, barrier 71 kcal/mol
→ C=CC(C)OCO: reaction energy -8 kcal/mol, barrier 76 kcal/mol
→ CC1C=C1.OCO: reaction energy 41 kcal/mol, barrier 86 kcal/mol
Reactions of CN1COCCC1O
→ CNCOCCC=O: reaction energy 12 kcal/mol, barrier 41 kcal/mol
→ CN1C=CCOC1.O: reaction energy 16 kcal/mol, barrier 55 kcal/mol
→ C[NH+]1COC[CH-]C1O: reaction energy 62 kcal/mol, barrier 72 kcal/mol
→ CCOCN(C)C=O: reaction energy -6 kcal/mol, barrier 78 kcal/mol
→ C=CC(O)N(C)CO: reaction energy 16 kcal/mol, barrier 83 kcal/mol
→ CN1COCC1CO: reaction energy 8 kcal/mol, barrier 111 kcal/mol
Reactions of CO[C@]12CC[C@H](C1)ON2
→ C=CCC/C(=[NH+]\[O-])OC: reaction energy 21 kcal/mol, barrier 46 kcal/mol
→ COC1(NO)CC=CC1: reaction energy 4 kcal/mol, barrier 64 kcal/mol
→ CNOC1CCC(=O)C1: reaction energy -12 kcal/mol, barrier 67 kcal/mol
→ C1CC2CC1=NO2.CO: reaction energy 59 kcal/mol, barrier 78 kcal/mol
Reactions of CO/C(N)=C/N.NCC(=O)CP
→ CO[C@](N)(C=N)[C@](O)(CN)CP: reaction energy -10 kcal/mol, barrier 35 kcal/mol
Reactions of CC#CC1(CN)[BH2-][S+]1C
→ CC#CC1(SC)[BH2-][NH2+]C1: reaction energy -4 kcal/mol, barrier 12 kcal/mol
→ C=N.CC=C=C1[BH2-][S+]1C: reaction energy 30 kcal/mol, barrier 55 kcal/mol
→ CC(=C=C1[BH2-][S+]1C)CN: reaction energy 5 kcal/mol, barrier 71 kcal/mol
→ C=N.CC#CC1[BH2-][S+]1C: reaction energy 25 kcal/mol, barrier 100 kcal/mol
Reactions of O=C1CCC1C(P)=S
→ O=C=CC/C=C(/P)S: reaction energy 6 kcal/mol, barrier 34 kcal/mol
→ C=C.O=C=CC(P)=S: reaction energy 23 kcal/mol, barrier 45 kcal/mol
→ OC1=C(C(P)=S)CC1: reaction energy 0 kcal/mol, barrier 74 kcal/mol
→ OC1=CCC1C(P)=S: reaction energy 15 kcal/mol, barrier 82 kcal/mol
Reactions of C=C1CN2NC2=N1
→ [C-]#[N+]C(=C)CN=N: reaction energy -28 kcal/mol, barrier 20 kcal/mol
Reactions of Cc1cn[nH]c1S.S=NC1C[SiH2]1
→ C=C1C=NN[C@]1(S)SN[C@@H]1C[SiH2]1: reaction energy -4 kcal/mol, barrier 20 kcal/mol
→ Cc1c[nH+][nH]c1S.[S-]/N=C1/C[SiH2]1: reaction energy 27 kcal/mol, barrier 27 kcal/mol
→ C[C@]1(S/N=C2/C[SiH2]2)C=NN[C@@H]1S: reaction energy -1 kcal/mol, barrier 35 kcal/mol